Calculated reactions and barriers (gas phase, no zero-point energy; products apart; machine-learned potential, ±3 kJ/mol)

CNC(=O)[C:1](C)([OH:2])[O:3]C>>CNC(=O)[C:1](C)=[O:2].C[OH:3]
broken C1–O3, O2–H4; formed O3–H4
activation energy 209 kJ/mol, energy change +55 kJ/mol

COC(C)(O)C([NH:1]C)=[O:2]>>COC(C)(O)/C(=[N:1]\C)[OH:2]
broken N1–H3; formed O2–H3
activation energy 222 kJ/mol, energy change +84 kJ/mol

CNC(=O)[C:1](OC)([CH3:2])[OH:3]>>CNC(=O)[C:1](OC)=[CH2:2].[OH2:3]
broken C1–O3, C2–H4; formed O3–H4
activation energy 274 kJ/mol, energy change +79 kJ/mol